Calculated relative energies of isomers, kJ/mol (gas phase, electronic energies; best shapes found; ±2 kJ/mol)

O=C1CC(Cl)CO1 < CC(=O)CC(=O)Cl < O=CCCC(=O)Cl < C=CCOC(=O)Cl < O=C(Cl)/C=C/CO < O=C(Cl)/C=C\CO < O=C(Cl)CC1CO1 < C=C(Cl)OCC=O < O=C(CCl)C1CO1 < O/C(Cl)=C\C1CO1
0, 22, 35, 78, 84, 90, 135, 171, 178, 195